Computed reactions, easiest found (gas phase, no zero-point energy; reactants and products apart; from a machine-learned potential)

NCC1=CCC1.O=[O+][O-]
  NC[C@@]12CC[C@@H]1OOO2   barrier 4 ± 4 kJ/mol; ΔE -278 ± 5 kJ/mol  ([3+2] cycloaddition)
  NC(OOO)C1=CCC1   barrier 53 ± 10 kJ/mol; ΔE -208 ± 5 kJ/mol  (addition)
  NCC1=C(OOO)CC1   barrier 131 ± 9 kJ/mol; ΔE -199 ± 5 kJ/mol  (addition)

* * *

C1=C(C2CC2)CC1.O=[O+][O-]
  C1CC1[C@@]12CC[C@@H]1OOO2   barrier 10 ± 2 kJ/mol; ΔE -273 ± 2 kJ/mol  ([3+2] cycloaddition)
  OOOC1CC=C1C1CC1   barrier 94 ± 9 kJ/mol; ΔE -194 ± 2 kJ/mol  (addition)
  C1=C(C2COOOC2)CC1   barrier 184 ± 2 kJ/mol; ΔE -263 ± 2 kJ/mol

* * *

BrC1=CCC1.O=[O+][O-]
  Br[C@@]12CC[C@@H]1OOO2   barrier 11 ± 4 kJ/mol; ΔE -263 ± 4 kJ/mol  ([3+2] cycloaddition)

* * *

C=CC1=CCC1.O=[O+][O-]
  C=C[C@@]12CC[C@@H]1OOO2   barrier 13 ± 3 kJ/mol; ΔE -252 ± 3 kJ/mol  ([3+2] cycloaddition)
  C1=C(C2COOO2)CC1   barrier 13 ± 3 kJ/mol; ΔE -216 ± 3 kJ/mol  ([3+2] cycloaddition)

* * *

C#CC1=CCC1.O=[O+][O-]
  C#C[C@@]12CC[C@@H]1OOO2   barrier 8 ± 3 kJ/mol; ΔE -251 ± 4 kJ/mol  ([3+2] cycloaddition)
  C1=C(C2=COOO2)CC1   barrier 32 ± 3 kJ/mol; ΔE -262 ± 3 kJ/mol  ([3+2] cycloaddition)

* * *

CS(=O)(=O)C1=CCC1.O=COO
  CS(=O)(=O)[C@@]12CC[C@@H]1O2.O=CO   barrier 82 ± 4 kJ/mol; ΔE -209 ± 4 kJ/mol
  CS(=O)(=O)[C@@]1([C@H](O)OO)C=CC1   barrier 159 ± 4 kJ/mol; ΔE -29 ± 4 kJ/mol  (addition)
  CS1(=O)=C2CCC2OC(OO)O1   barrier 190 ± 4 kJ/mol; ΔE 139 ± 4 kJ/mol  ([4+2] cycloaddition)
  C=S(=O)(OC(O)OO)C1=CCC1   barrier 210 ± 4 kJ/mol; ΔE 199 ± 4 kJ/mol  (addition)
  CS(=O)(O)=C1CCC1C(=O)OO   barrier 242 ± 4 kJ/mol; ΔE 47 ± 4 kJ/mol  (addition)

* * *

C1=C(c2ccccc2)CC1.O=COO
  O=CO.c1ccc([C@@]23CC[C@@H]2O3)cc1   barrier 57 ± 2 kJ/mol; ΔE -209 ± 2 kJ/mol
  OO[C@@H]1O[C@H]2CCC2=C2C=CC=C[C@H]21   barrier 187 ± 3 kJ/mol; ΔE 72 ± 2 kJ/mol  ([4+2] cycloaddition)
  O=COOC1C=CC=CC1=C1CCC1   barrier 196 ± 2 kJ/mol; ΔE 52 ± 2 kJ/mol  (addition)
  O=C(OO)C1CC/C1=C1\C=CC=CC1   barrier 206 ± 2 kJ/mol; ΔE -3 ± 2 kJ/mol  (addition)

* * *

Oc1ccccc1.[SiH3]C1=CCC1
  O=C1C=CC=C[C@@H]1[C@H]1CC[C@@H]1[SiH3]   barrier 126 ± 4 kJ/mol; ΔE -32 ± 4 kJ/mol  (addition)
  O[C@]12C=C[C@H](C=C1)[C@@H]1CC[C@@]12[SiH3]   barrier 129 ± 4 kJ/mol; ΔE 1 ± 4 kJ/mol  ([4+2] cycloaddition)
  OC1=C[C@@H]2C=C[C@H]1[C@H]1CC[C@@]21[SiH3]   barrier 131 ± 4 kJ/mol; ΔE -6 ± 4 kJ/mol  ([4+2] cycloaddition)
  O[C@]12C=C[C@H](C=C1)[C@@]1([SiH3])CC[C@@H]21   barrier 135 ± 4 kJ/mol; ΔE 3 ± 4 kJ/mol  ([4+2] cycloaddition)
  O=C1C=CC=CC1C1([SiH3])CCC1   barrier 139 ± 4 kJ/mol; ΔE -25 ± 4 kJ/mol  (addition)
  O[C@H]1C=C[C@H]([SiH2]C2=CCC2)C=C1   barrier 199 ± 4 kJ/mol; ΔE 24 ± 4 kJ/mol  (addition)
  OC1=CC=C[C@@H]([C@@]2([SiH3])C=CC2)C1   barrier 211 ± 4 kJ/mol; ΔE 45 ± 4 kJ/mol  (addition)
  O[C@@]1([C@H]2CCC2=[SiH2])C=CC=CC1   barrier 255 ± 4 kJ/mol; ΔE 117 ± 4 kJ/mol  (addition)